Isomers, calculated energies in kcal/mol (gas phase, no zero-point energy; best shapes found; ±0.7 kcal/mol)

isomer,energy
CC(=O)NCC(N)C1CC1,0
C/C(O)=N\CC(N)C1CC1,14
C=C(O)NCC(N)C1CC1,26